Lowest calculated barriers found (gas phase, no zero-point energy; reactants and products apart; closed-shell steps only)

Reactant: CCC/C(C)=C(/C)CCC
Product: C=C.C=C(C)C(C)CCC
Barrier: 59.7 ± 0.4 kcal/mol
Reaction energy: 25.9 ± 0.4 kcal/mol

Reactant: CCC/C(C)=C(/C)CCC
Product: CCC[C@@]1(C)CCC[C@H]1C
Barrier: 106.2 ± 0.4 kcal/mol
Reaction energy: -12.9 ± 0.4 kcal/mol

* * *

Reactant: NC(S)=C=C(O)CF
Product: NC(=S)/C=C(/O)CF
Barrier: 29.6 ± 0.6 kcal/mol
Reaction energy: -36.0 ± 0.6 kcal/mol

Reactant: NC(S)=C=C(O)CF
Product: NC(=S)/C=C(\O)CF
Barrier: 30.0 ± 0.6 kcal/mol
Reaction energy: -44.0 ± 0.6 kcal/mol

Reactant: NC(S)=C=C(O)CF
Product: NC(=S)C#CCF.O
Barrier: 32.5 ± 0.6 kcal/mol
Reaction energy: 0.6 ± 0.6 kcal/mol

Reactant: NC(S)=C=C(O)CF
Product: [NH3+]C([S-])=C=C(O)CF
Barrier: 33.0 ± 0.6 kcal/mol
Reaction energy: 19.4 ± 0.6 kcal/mol

Reactant: NC(S)=C=C(O)CF
Product: NC#CC(=O)CF.S
Barrier: 33.8 ± 0.6 kcal/mol
Reaction energy: 12.9 ± 0.6 kcal/mol

Reactant: NC(S)=C=C(O)CF
Product: N=C(S)/C=C(/O)CF
Barrier: 41.4 ± 0.6 kcal/mol
Reaction energy: -24.1 ± 0.6 kcal/mol

* * *

Reactant: N=C/N=C\Cl.O=C(Cl)P1CO1
Product: N=C=N[C@@H](Cl)[C@@](O)(Cl)P1CO1
Barrier: 49.2 ± 0.8 kcal/mol
Reaction energy: -14.2 ± 0.8 kcal/mol

Reactant: N=C/N=C\Cl.O=C(Cl)P1CO1
Product: Cl[C@@H]1N=CN[C@](Cl)(P2CO2)O1
Barrier: 56.2 ± 0.8 kcal/mol
Reaction energy: -18.2 ± 0.8 kcal/mol

Reactant: N=C/N=C\Cl.O=C(Cl)P1CO1
Product: Cl.N=C/N=C\C1OP1C(=O)Cl
Barrier: 61.4 ± 0.8 kcal/mol
Reaction energy: -5.6 ± 0.8 kcal/mol

* * *

Reactant: CN(N)C=S.FCC([SiH3])Cl
Product: CN(N)CS[SiH2]C(Cl)CF
Barrier: 34.2 ± 0.7 kcal/mol
Reaction energy: -22.9 ± 0.7 kcal/mol

Reactant: CN(N)C=S.FCC([SiH3])Cl
Product: C[N+](N)(C[S-])[SiH2]C(Cl)CF
Barrier: 39.2 ± 0.7 kcal/mol
Reaction energy: 1.4 ± 0.7 kcal/mol

Reactant: CN(N)C=S.FCC([SiH3])Cl
Product: CN(C=S)N[SiH2]C(Cl)CF.[H][H]
Barrier: 48.8 ± 0.7 kcal/mol
Reaction energy: -8.5 ± 0.7 kcal/mol

* * *

Reactant: [BH3-]/[O+]=C(/Cl)COC(C)=O
Product: [BH3-][OH+]C1(Cl)COC(=C)O1
Barrier: 58.4 ± 0.7 kcal/mol
Reaction energy: 27.9 ± 0.6 kcal/mol

Reactant: [BH3-]/[O+]=C(/Cl)COC(C)=O
Product: CC1=[O+]C(Cl)(CO)O[BH2-]1
Barrier: 59.6 ± 0.6 kcal/mol
Reaction energy: -11.4 ± 0.6 kcal/mol

Reactant: [BH3-]/[O+]=C(/Cl)COC(C)=O
Product: C=C=O.[BH3-]/[O+]=C(/Cl)CO
Barrier: 70.6 ± 0.6 kcal/mol
Reaction energy: 38.6 ± 0.6 kcal/mol

Reactant: [BH3-]/[O+]=C(/Cl)COC(C)=O
Product: CC(=O)OCCl.[BH3-]C#[O+]
Barrier: 82.3 ± 0.6 kcal/mol
Reaction energy: -5.2 ± 0.6 kcal/mol

Reactant: [BH3-]/[O+]=C(/Cl)COC(C)=O
Product: C.O=C1[BH2-][O+]=C(Cl)CO1
Barrier: 85.8 ± 0.6 kcal/mol
Reaction energy: 0.1 ± 0.6 kcal/mol

* * *

Reactant: C=C(O)C(=C)C(C)N=O
Product: C=C(O)C(=C)/C(C)=[NH+]\[O-]
Barrier: 46.1 ± 0.6 kcal/mol
Reaction energy: -10.0 ± 0.6 kcal/mol

Reactant: C=C(O)C(=C)C(C)N=O
Product: C=C1C(C)=NOC1(C)O
Barrier: 51.2 ± 0.6 kcal/mol
Reaction energy: -36.7 ± 0.6 kcal/mol

Reactant: C=C(O)C(=C)C(C)N=O
Product: CC1=C([O-])C[N+](=O)C1C
Barrier: 58.1 ± 0.7 kcal/mol
Reaction energy: 3.5 ± 2.1 kcal/mol

* * *

Reactant: CC/C(=C(\N)F)C(N)[SiH3]
Product: CCC(=C=N)C(N)[SiH3].F
Barrier: 49.9 ± 0.6 kcal/mol
Reaction energy: 19.5 ± 0.6 kcal/mol

Reactant: CC/C(=C(\N)F)C(N)[SiH3]
Product: CC/C(=C(\N)F)C([NH3+])[SiH2-]
Barrier: 55.4 ± 0.6 kcal/mol
Reaction energy: 43.7 ± 0.6 kcal/mol

Reactant: CC/C(=C(\N)F)C(N)[SiH3]
Product: C.C=C(C(=N)F)C(N)[SiH3]
Barrier: 69.4 ± 0.6 kcal/mol
Reaction energy: 7.9 ± 0.6 kcal/mol

Reactant: CC/C(=C(\N)F)C(N)[SiH3]
Product: CC[C@@H](C(=N)F)[C@H](N)[SiH3]
Barrier: 74.4 ± 0.6 kcal/mol
Reaction energy: -7.5 ± 0.6 kcal/mol

Reactant: CC/C(=C(\N)F)C(N)[SiH3]
Product: NC/C(CC[SiH3])=C(/N)F
Barrier: 93.0 ± 0.6 kcal/mol
Reaction energy: -1.6 ± 0.6 kcal/mol

* * *

Reactant: C=C=C(C=N)C(=O)CC=C=O
Product: C=C1[C@@H]2CC(=O)[C@@]1(C=N)C2=O
Barrier: 22.4 ± 0.8 kcal/mol
Reaction energy: -14.2 ± 0.8 kcal/mol

Reactant: C=C=C(C=N)C(=O)CC=C=O
Product: C#C/C(=C\N)C(=O)CC=C=O
Barrier: 36.8 ± 0.8 kcal/mol
Reaction energy: -7.7 ± 0.8 kcal/mol

Reactant: C=C=C(C=N)C(=O)CC=C=O
Product: C#CC1(C=N)C(=O)CCC1=O
Barrier: 53.5 ± 0.8 kcal/mol
Reaction energy: -12.5 ± 0.8 kcal/mol